[R]CCBr with silane: computed barriers against R (gas phase, no zero-point energy; reactants and products apart; closed-shell steps only; lowest routes found)

R = aminomethyl: NCCCBr.[SiH4] → NCCC([SiH3])Br.[H][H]

| R | barrier (kcal/mol) | reaction energy (kcal/mol) |
|---|---|---|
| H | 78.0 ± 0.3 | 6.8 ± 0.3 |
| aminomethyl | 78.8 ± 0.4 | 6.3 ± 0.4 |
| trifluoromethyl | 82.6 ± 0.6 | 8.2 ± 0.6 |
| fluoromethyl | 79.7 ± 0.4 | 6.5 ± 0.4 |
| dimethylamino | 79.7 ± 0.5 | 5.2 ± 0.5 |
| 2-thienyl | 77.2 ± 0.6 | 6.1 ± 0.6 |